Addition, calculated barrier and reaction energy (gas phase, electronic energies; relative to separate molecules; closed-shell steps only; ±3 kJ/mol)

barrier, reaction energy in kJ/mol
CC(=O)O.CS(=O)CN=C=S → C[S+](/C=N\[C-]=S)OC(C)(O)O: 160, +112
CN=C=S.c1ccoc1 → C=NC(=S)C1C=COC1: 209, +47
CNC.NC(=O)CN=C=S → CN(C)C(N)(O)CN=C=S: 144, 0
CCN=C=S.P → CC/N=C/SP: 252, -49
CC(=O)O.S=C=NCS → C=C(O)O/C(S)=N\CS: 189, +111
CSCN=C=S.c1cc[nH]c1 → CS/C=N\C(=S)C1CC=CN1: 169, +36